Lowest calculated barriers found (gas phase, electronic energies)

reactant: C=CC1=NC(S)N=N1
product: C=Cc1ncn(S)n1
barrier: 121 ± 2 kJ/mol
reaction energy: -63 ± 2 kJ/mol

reactant: C=CC1=NC(S)N=N1
product: C=Cc1n[nH]c(S)n1
barrier: 123 ± 2 kJ/mol
reaction energy: -122 ± 2 kJ/mol

reactant: C=CC1=NC(S)N=N1
product: C=Cc1nnc(S)[nH]1
barrier: 153 ± 2 kJ/mol
reaction energy: -95 ± 2 kJ/mol

reactant: C=CC1=NC(S)N=N1
product: C=CC1=[N+]=NC([S-])N1
barrier: 157 ± 2 kJ/mol
reaction energy: 110 ± 9 kJ/mol

reactant: C=CC1=NC(S)N=N1
product: C=Cc1nncn1S
barrier: 164 ± 2 kJ/mol
reaction energy: -34 ± 2 kJ/mol